Retro-[4+2] cycloaddition, calculated (gas phase, electronic energies; products apart; closed-shell steps only)

barrier, reaction energy in kcal/mol
CC1CSNC(N)=N1 | C/C=N/C(=N)N.C=S | 43.9 ± 0.6 | +32.2 ± 0.6
CC1=CCOB(O)C1 | C=CC(=C)C.O=BO | 50.9 ± 0.6 | +34.1 ± 0.6
O=C1C(S)=C=COC1S | C#CC(S)=C=O.O=CS | 40.5 ± 0.7 | -1.1 ± 0.7
CO[C@@H]1C[C@](C)(F)C=C=C1C | C#C/C(C)=C\OC.C=C(C)F | 52.2 ± 0.8 | +15.7 ± 0.8
CC12CNSC1=N2 | C=N.CC1=NC1=S | 33.9 ± 0.5 | +2.2 ± 0.5
CC1=COC(C)SN1S | C/C(C=O)=N/S.CC=S | 41.6 ± 0.6 | +13.0 ± 0.6
C[C@@H]1C=NCS[C@@]1(C)Br | C=N/C=C/C.CC(=S)Br | 52.0 ± 0.6 | +39.3 ± 0.7
NCC1(O)CCN=NS1 | C=C(O)CN.C=NN=S | 56.9 ± 2.1 | +52.3 ± 0.6
CC1=COC(C)SN1S | C/C(C=O)=N\S.CC=S | 35.0 ± 0.6 | +7.5 ± 0.6
C=C1OC(C)PN=C1C#N | C=C=C(C#N)N=P.CC=O | 61.4 ± 0.7 | +47.3 ± 0.7
C[C@@H]1COC=C[C@H]1C#N | C=CC.N#C/C=C/C=O | 55.7 ± 0.7 | +30.0 ± 0.7
CC1=NOCCS1 | C=C.CC(=S)N=O | 62.1 ± 2.1 | +52.1 ± 0.5